Calculated barriers (electronic energies, gas phase; relative to separate molecules; closed-shell steps only; machine-learned potential)

C1=C(c2cccs2)CC1.Oc1ccccc1

| product | barrier (kJ/mol) |
|---|---|
| O=C1C=CC=CC1C1(c2cccs2)CCC1 | 131 ± 5 |
| Oc1cccc(C2CC/C2=C2/CC=CS2)c1 | 204 ± 5 |

C=P.COc1ccc(C2=CCC2)cc1

| product | barrier (kJ/mol) |
|---|---|
| COC1=C[C@@H]2CP[C@@H]3CCC3=C2C=C1 | 65 ± 4 |

CC[C@@]12CC[C@@H](O1)[C@@H](C)C2

| product | barrier (kJ/mol) |
|---|---|
| C/C=C1/CC[C@@H](O)[C@@H](C)C1 | 308 ± 2 |
| CCC1=C[C@H](C)[C@H](O)CC1 | 320 ± 2 |
| CC[C@]1(O)CC=C[C@@H](C)C1 | 332 ± 2 |
| C.CC[C@@]12C=C[C@@H](CC1)O2 | 403 ± 9 |
| C/C=C1/C[C@H](C)[C@@H](CC)O1 | 429 ± 2 |

CC1=C(OBr)NON1

| product | barrier (kJ/mol) |
|---|---|
| Cc1nonc1OBr.[H][H] | 222 ± 2 |

C=CC(=O)C(=C)C=N

| product | barrier (kJ/mol) |
|---|---|
| C#N.C=C=C(O)C=C | 199 ± 2 |
| C=C=CNCC=C=O | 282 ± 2 |
| C=C1C=NC(C)C1=O | 331 ± 2 |

CC(S)COC(=S)Cl

| product | barrier (kJ/mol) |
|---|---|
| CC1COC(=S)S1.Cl | 149 ± 2 |
| CC(S)CCl.O=C=S | 244 ± 2 |
| Cl.S=C1CC(S)CO1 | 298 ± 2 |
| C=CCOC(=S)Cl.S | 336 ± 2 |
| CC=S.COC(=S)Cl | 375 ± 2 |

COCC(F)(OC)N(O)O

| product | barrier (kJ/mol) |
|---|---|
| COCC(F)(N=O)OC.O | 206 ± 3 |
| CO.COC/C(F)=[N+](\[O-])O | 210 ± 3 |

C=CC1=CCC1.c1c[nH]cn1

| product | barrier (kJ/mol) |
|---|---|
| C1=N[C@@H]2[C@@H](CC=C3CC[C@@H]32)N1 | 126 ± 3 |
| C1=N[C@@H]2CC=C3CC[C@H]3[C@@H]2N1 | 135 ± 3 |
| C=CC1(C2C=NC=N2)CCC1 | 186 ± 3 |
| C/C=C1\CCC1n1ccnc1 | 213 ± 3 |
| C=C[C@@H]1CC[C@H]1n1ccnc1 | 222 ± 3 |
| C/C=C1\CCC1c1cnc[nH]1 | 296 ± 3 |